Addition: 25 computed examples (gas phase, electronic energies; relative to separate molecules; closed-shell steps only; from a machine-learned potential)

reaction energy, barrier in kJ/mol
C=CC([SiH3])=S.S/C=N/CCCl>>C=C[C@@H]([SiH3])S[C@@H](S)/N=C/CCl  -61 ± 3  100 ± 3
FC1CC=C1Br.NC#CNCO>>NC#CNCO[C@@]1(Br)CC[C@H]1F  -97 ± 4  229 ± 4
CSC(=O)CC(F)(F)F.NN>>CSC(O)(CC(F)(F)F)NN  -24 ± 3  142 ± 3
C=[N+](C)[O-].CSC(=O)CN>>CSC(=O)CNCN(C)O  -71 ± 3  96 ± 3
CSC(=O)CNC(C)=O.[SiH4]>>CSC(CNC(C)=O)O[SiH3]  -128 ± 3  166 ± 3
CSC(=O)CC(N)=O.Oc1ccccc1>>CSC(=O)CC(=O)NC1CC=CC=C1O  40 ± 4  340 ± 4
C=C=CNCN.O=NCC1=CPS1>>C=C(/C=N/CN)C1(CN=O)CPS1  -187 ± 4  100 ± 4
CSC(=O)CS(C)=O.F>>CSC(O)(F)CS(C)=O  -4 ± 3  150 ± 3
CSC(=O)CCC(C)=O.Cl>>CSC(=O)CCC(C)(O)Cl  -42 ± 3  106 ± 3
C=P.CSC(=O)CCc1ccccc1>>C=POC(CCc1ccccc1)SC  -66 ± 4  183 ± 4
C=CC(=C)OC.CSC(=O)CC(C)=O>>C=C=C(CC(O)(CC(C)=O)SC)OC  39 ± 4  172 ± 4
C1=CCC=C1.CSC(=O)CCC(C)=O>>CSC(=O)[C@@H](CC(C)=O)[C@H]1C=CCC1  -79 ± 4  208 ± 9
N=COC(=O)Cl.OC1=CSBO1>>N=CO[C@@](O)(Cl)[C@H]1SBOC1=O  -65 ± 4  70 ± 4
CC(=O)O.CSC(=O)CCl>>CS/C(=C/Cl)OC(C)(O)O  82 ± 3  184 ± 3
CS.CSC(=O)CC(F)(F)F>>CSC(O)(CC(F)(F)F)SC  -7 ± 3  187 ± 3
Br.CSC(=O)Cc1ccc(Cl)cc1>>CSC(=O)C[C@@H]1C=CC(Cl)=C[C@H]1Br  54 ± 4  192 ± 4
C=P.CSC(=O)CC(F)F>>C=PC(O)(CC(F)F)SC  -23 ± 3  195 ± 3
C=C(CCl)NC.C=NC(F)CC>>CC/C(F)=N/CCC(CCl)NC  -104 ± 4  120 ± 4
CS.CSC(=O)COC(F)(F)F>>CSC(O)(CS)COC(F)(F)F  -21 ± 4  321 ± 4
C1=CCC=C1.CSC(=O)CN>>CS/C(=C/N)OC1CC=CC1  8 ± 3  187 ± 3
C=CC=C.CSC(=O)CC=O>>C=CC(C)CSC(=O)CC=O  -91 ± 3  366 ± 4
C=C(C)CC(=O)SC.C=P>>C=C(CPC)CC(=O)SC  -120 ± 3  62 ± 3
CO.CSC(=O)CCl>>COC(O)(CCl)SC  -14 ± 2  172 ± 2
C=CN(C)C.CSC(=O)CCCl>>CSC(=O)C[C@@H](Cl)[C@@H](C)N(C)C  -78 ± 4  244 ± 4
C=CCCC(=O)SC.F>>CSC(=O)CCC(C)F  -75 ± 3  172 ± 3